Lowest calculated barriers found (gas phase, no zero-point energy; reactants and products apart; machine-learned potential)

CCC(O)C#N.O=CC1C=N1

| product | reaction energy (kcal/mol) | barrier (kcal/mol) |
|---|---|---|
| CC[C@H](C#N)O[C@@H](O)[C@@H]1C=N1 | -14 ± 1 | 34 ± 1 |
| CC[C@H](O)C(=N)[C@@H]1N=C1C=O | -12 ± 1 | 42 ± 1 |
| CC[C@H](O)/C=N/[C@H]1N=C1C=O | -4 ± 1 | 44 ± 1 |
| CCC(O)C(=N)N1C=C1C=O | 20 ± 1 | 46 ± 1 |

CCC(F)(C=O)SC

| product | reaction energy (kcal/mol) | barrier (kcal/mol) |
|---|---|---|
| C=S.CC/C(F)=C\O | 37 ± 1 | 47 ± 1 |
| C/C=C(/C=O)SC.F | 8 ± 1 | 62 ± 1 |
| CCC(=C=O)SC.F | 11 ± 1 | 64 ± 1 |
| CC[C@]1(F)SC[C@@H]1O | 0 ± 1 | 83 ± 1 |
| CSCC(C)(F)C=O | -2 ± 1 | 99 ± 1 |

OOC1(O)OCCO1

| product | reaction energy (kcal/mol) | barrier (kcal/mol) |
|---|---|---|
| O=C1OCCO1.OO | 1 ± 1 | 37 ± 1 |
| O=C(OO)OCCO | -7 ± 1 | 39 ± 1 |
| O=C(O)OCCOO | -13 ± 1 | 74 ± 1 |

CC(O)=C=C(Br)C(C)(O)F

| product | reaction energy (kcal/mol) | barrier (kcal/mol) |
|---|---|---|
| CC(=O)/C=C(\Br)C(C)(O)F | -20 ± 1 | 41 ± 1 |
| Br.C=C(O)C#CC(C)(O)F | 22 ± 1 | 42 ± 1 |
| CC(=O)C(Br)=C=C(C)O.F | 7 ± 1 | 43 ± 1 |
| CC(=O)/C=C(/Br)C(C)(O)F | -22 ± 1 | 47 ± 1 |
| CC(=O)F.CC(O)C#CBr | 17 ± 1 | 52 ± 1 |
| C=C(O)C(Br)=C=C(C)O.F | 17 ± 1 | 55 ± 1 |

C/C(C=O)=C(/CO)CS

| product | reaction energy (kcal/mol) | barrier (kcal/mol) |
|---|---|---|
| CC(=C/O)/C(=C/O)CS | 4 ± 1 | 31 ± 1 |
| CC1=C(CS)COC1O | -8 ± 1 | 37 ± 1 |
| C=C(C=O)C(=C)CO.S | 20 ± 1 | 55 ± 1 |
| C[C@H](C=O)[C@]1(CO)CS1 | -2 ± 1 | 55 ± 1 |
| CC1(/C(=C/O)CS)CO1 | 17 ± 1 | 67 ± 1 |
| C=C(CO)C(C)=C=O.S | 19 ± 1 | 72 ± 2 |

C1=C2CC2ON1.CC(F)C(N)=O

| product | reaction energy (kcal/mol) | barrier (kcal/mol) |
|---|---|---|
| C[C@H](F)C(=N)O[C@H]1NO[C@@H]2C[C@@H]21 | -43 ± 1 | 2 ± 1 |